Calculated reaction path (gas phase, electronic energies; ±0.6 kcal/mol)

CNCC1=CCN1C → C=C/C(CNC)=N/C (ring opening)

20
reactant, positions in Å
C 2.0 -1.9 -1.2
N 0.7 -1.2 -1.2
C 0.2 -1.2 0.2
C -0.9 -0.1 0.3
C -2.2 -0.0 0.5
C -2.1 1.5 0.3
N -0.7 1.3 -0.0
C 0.3 2.0 0.8
H 2.7 -1.5 -0.5
H 1.8 -3.0 -1.0
H 2.4 -1.9 -2.2
H 0.8 -0.3 -1.5
H -0.2 -2.1 0.4
H 1.0 -0.9 0.9
H -3.0 -0.7 0.7
H -2.7 1.9 -0.5
H -2.2 2.1 1.2
H 0.3 3.1 0.5
H 1.3 1.6 0.5
H 0.1 1.9 1.8

20
transition state, 30 kcal/mol above the reactant
C 2.0 -2.0 -0.9
N 0.8 -1.2 -1.0
C 0.1 -1.0 0.2
C -0.9 0.1 0.1
C -2.3 0.0 0.3
C -2.6 1.4 0.5
N -0.7 1.4 -0.2
C 0.6 1.9 0.4
H 2.7 -1.5 -0.1
H 1.8 -3.0 -0.5
H 2.6 -2.0 -1.8
H 1.0 -0.3 -1.5
H -0.3 -1.9 0.5
H 0.8 -0.7 1.0
H -3.0 -0.8 0.1
H -3.5 1.9 0.1
H -2.2 1.9 1.3
H 0.6 3.0 0.1
H 1.4 1.4 -0.1
H 0.6 1.9 1.5

20
product, -15 kcal/mol relative to the reactant
C 1.5 -2.2 -1.1
N 0.6 -1.1 -1.0
C 0.3 -0.7 0.4
C -0.6 0.5 0.3
C -2.0 0.2 0.0
C -3.0 1.1 0.2
N -0.3 1.7 0.5
C 1.1 2.1 0.8
H 2.4 -2.1 -0.5
H 1.0 -3.1 -0.6
H 1.7 -2.5 -2.1
H 1.0 -0.3 -1.5
H -0.2 -1.5 0.9
H 1.2 -0.5 0.9
H -2.2 -0.8 -0.3
H -4.1 0.8 -0.1
H -2.8 2.1 0.5
H 1.3 3.0 0.3
H 1.8 1.4 0.5
H 1.2 2.3 1.9

Bond lengths, start to saddle to product (Å; atoms in order): C6-N7 1.50, 2.04, 2.85


O=C(O)CCC(=O)CCO → O=C1CCC(O)(CCO)O1

20
reactant, positions in Å
C 0.8 -2.4 0.9
O 1.7 -3.5 0.4
C 1.0 -1.3 -0.1
C 0.2 -0.1 0.2
O -0.6 -0.1 1.1
C 0.4 1.1 -0.7
C -0.4 2.4 -0.2
C -1.9 2.4 -0.6
O -2.3 3.0 -1.5
O -2.6 1.5 0.1
H 1.0 -2.1 1.9
H -0.2 -2.7 0.9
H 1.6 -4.2 1.0
H 2.1 -1.0 -0.1
H 0.8 -1.6 -1.1
H 0.1 0.9 -1.7
H 1.4 1.3 -0.7
H 0.0 3.3 -0.7
H -0.3 2.5 0.9
H -2.1 1.0 0.7

20
transition state, 47 kcal/mol above the reactant
C 0.0 -2.3 0.6
O 0.4 -3.5 -0.0
C 0.7 -1.2 -0.2
C 0.4 0.2 0.4
O 0.1 0.3 1.6
C 0.9 1.4 -0.4
C -0.1 2.5 -0.4
C -1.5 1.8 -0.5
O -2.4 2.4 -1.0
O -1.5 0.6 -0.0
H 0.3 -2.2 1.6
H -1.1 -2.1 0.5
H -0.0 -4.2 0.4
H 1.8 -1.3 -0.1
H 0.5 -1.2 -1.2
H 1.2 1.1 -1.4
H 1.9 1.7 0.1
H 0.0 3.2 -1.1
H -0.1 3.0 0.6
H -1.0 0.6 1.1

20
product, -2 kcal/mol relative to the reactant
C -0.3 -2.2 0.4
O 0.2 -3.4 0.0
C 0.6 -1.1 -0.2
C 0.2 0.3 0.2
O 0.3 0.5 1.6
C 1.0 1.4 -0.4
C 0.0 2.5 -0.5
C -1.3 1.8 -0.5
O -2.4 2.3 -0.8
O -1.1 0.5 -0.2
H -0.3 -2.2 1.5
H -1.3 -2.1 0.1
H -0.4 -4.1 0.3
H 1.6 -1.3 0.1
H 0.5 -1.2 -1.2
H 1.3 1.1 -1.4
H 1.9 1.6 0.1
H 0.1 3.2 -1.3
H 0.1 3.1 0.4
H -0.3 -0.1 2.1

Changing bonds at start, saddle and product (Å; atoms numbered as listed): O10-H20 0.97, 1.28, 2.44; C4-O10 3.21, 1.98, 1.44; O5-H20 1.85, 1.18, 0.96


CC(C)C/N=C\C=O → CC(C)/C=N/C=C\O ([1,5] hydrogen shift)

19
reactant, positions in Å
C 0.6 2.2 -0.3
C 0.3 0.9 -0.9
C -1.1 0.9 -1.5
C 0.3 -0.2 0.3
N 0.1 -1.5 -0.2
C -0.0 -2.5 0.6
C -0.0 -2.5 2.1
O 0.2 -1.5 2.7
H 1.6 2.2 0.1
H 0.6 3.0 -1.1
H -0.1 2.6 0.4
H 1.0 0.5 -1.6
H -1.1 1.5 -2.4
H -1.8 1.2 -0.8
H -1.4 -0.1 -1.9
H -0.5 0.1 1.0
H 1.3 -0.1 0.8
H -0.1 -3.5 0.1
H -0.2 -3.5 2.5

19
transition state, 32 kcal/mol above the reactant
C 0.6 2.1 -0.2
C 0.2 0.8 -0.8
C -1.0 1.0 -1.7
C -0.1 -0.3 0.2
N -0.2 -1.5 -0.2
C -0.2 -2.5 0.7
C 0.4 -2.3 1.9
O 0.7 -1.2 2.3
H 1.5 2.0 0.5
H 0.8 2.9 -0.9
H -0.2 2.5 0.5
H 1.0 0.4 -1.4
H -0.8 1.7 -2.5
H -1.9 1.4 -1.1
H -1.3 0.1 -2.2
H -0.9 0.1 1.0
H 0.7 -0.5 1.3
H -0.3 -3.5 0.3
H 0.9 -3.2 2.4

19
product, 0 kcal/mol relative to the reactant
C 0.5 2.0 -0.4
C 0.0 0.8 -1.1
C -1.3 1.0 -1.8
C -0.2 -0.3 -0.1
N 0.4 -1.4 -0.1
C 0.2 -2.4 0.9
C 0.6 -2.3 2.1
O 1.2 -1.2 2.7
H 1.4 1.9 0.2
H 0.6 2.8 -1.1
H -0.3 2.4 0.4
H 0.8 0.4 -1.8
H -1.2 1.8 -2.5
H -2.1 1.3 -1.1
H -1.6 0.1 -2.4
H -0.9 -0.1 0.7
H 1.4 -0.6 1.9
H -0.3 -3.3 0.5
H 0.4 -3.1 2.9

Changing bonds at start, saddle and product (Å; atoms numbered as listed): C4-H17 1.09, 1.36, 2.58; O8-H17 2.61, 1.27, 0.96